Calculated reaction energies (gas phase, electronic energies; reactants and products apart; closed-shell steps only)

{
 "reactant": "CC/C(N)=C(/[SiH3])CC",
 "reactions_kcal_mol": [
  {
   "product": "CCC(=N)C([SiH3])CC",
   "reaction_energy": -1.2,
   "error": 0.6,
   "type": "[1,3] hydrogen shift"
  },
  {
   "product": "C/C=C(\\[NH3+])[C-]([SiH3])CC",
   "reaction_energy": 57.1,
   "error": 0.6,
   "type": "[1,3] hydrogen shift"
  },
  {
   "product": "C.C=C([SiH3])/C(N)=C/C",
   "reaction_energy": 17.9,
   "error": 0.6,
   "type": "loss of methane"
  }
 ]
}
{
 "reactant": "CN1BCC1.N#CC(O)CF",
 "reactions_kcal_mol": [
  {
   "product": "CN1CCB1/N=C/C(O)CF",
   "reaction_energy": -32.7,
   "error": 0.8,
   "type": "addition"
  },
  {
   "product": "CN1BN=C(C(O)CF)CC1",
   "reaction_energy": -50.1,
   "error": 0.8
  }
 ]
}
{
 "reactant": "N=C=C=C1CCC=C(F)O1",
 "reactions_kcal_mol": [
  {
   "product": "[NH+]#CC#CCC/C=C(\\[O-])F",
   "reaction_energy": 40.3,
   "error": 2.1,
   "type": "ring opening"
  },
  {
   "product": "N#CC#CCC/C=C(\\O)F",
   "reaction_energy": -11.8,
   "error": 0.7
  },
  {
   "product": "F.N#CC#CCCC=C=O",
   "reaction_energy": -2.7,
   "error": 0.7,
   "type": "loss of hydrogen fluoride"
  },
  {
   "product": "NC#CC1=CCC=C(F)O1",
   "reaction_energy": -1.7,
   "error": 0.7,
   "type": "[1,5] hydrogen shift"
  },
  {
   "product": "N#C/C=C1\\CCC=C(F)O1",
   "reaction_energy": -39.4,
   "error": 0.7
  },
  {
   "product": "N=C=C[C@]12C[C@H]1C=C(F)O2",
   "reaction_energy": 1.9,
   "error": 0.7
  }
 ]
}
{
 "reactant": "CN(N)C(F)=C1COC1",
 "reactions_kcal_mol": [
  {
   "product": "C=C(C[O-])/C(F)=[N+](\\C)N",
   "reaction_energy": 29.8,
   "error": 0.6,
   "type": "ring opening"
  },
  {
   "product": "C=NC(F)=C1COC1.N",
   "reaction_energy": -11.3,
   "error": 0.6,
   "type": "loss of ammonia"
  }
 ]
}
{
 "reactant": "C/N=C(\\Cl)NN.C=C1CC1NO",
 "reactions_kcal_mol": [
  {
   "product": "CN(/C(Cl)=N\\N)[C@]1(C)C[C@H]1NO",
   "reaction_energy": -29.1,
   "error": 0.8,
   "type": "addition"
  }
 ]
}
{
 "reactant": "O=C1CCC12OC2=S",
 "reactions_kcal_mol": [
  {
   "product": "O=C1CCC12SC2=O",
   "reaction_energy": -20.1,
   "error": 0.6,
   "type": "[1,3] shift of a group"
  },
  {
   "product": "O=C1CCC(=O)C1=S",
   "reaction_energy": -35.5,
   "error": 0.6
  }
 ]
}
{
 "reactant": "CC1=[C-][O+]=PC1.NP1CCC1O",
 "reactions_kcal_mol": [
  {
   "product": "Cc1copc1.NP1CCC1O",
   "reaction_energy": -78.8,
   "error": 2.2,
   "type": "hydrogen shift"
  }
 ]
}
{
 "reactant": "CCCC(C)(C)C#COCN",
 "reactions_kcal_mol": [
  {
   "product": "C=N.CCCC(C)(C)C=C=O",
   "reaction_energy": -9.8,
   "error": 0.8
  },
  {
   "product": "C#COCN.C=C(C)CCC",
   "reaction_energy": 24.7,
   "error": 0.8
  },
  {
   "product": "C#CC(C)(C)CCC.N=CO",
   "reaction_energy": -4.8,
   "error": 0.8
  }
 ]
}